Isomers, calculated energies in kJ/mol (electronic energies, gas phase; best shapes found; machine-learned potential)

| isomer | energy |
|---|---|
| CCC1(C)CCSC1=S | 0 |
| C=C1CCSC(SC)C1 | 53 ± 3 |
| CS[C@@]12C[C@]1(C)CCS2 | 78 ± 3 |
| CSC1=CC1(C)CCS | 251 ± 3 |

| isomer | energy |
|---|---|
| C=C1COC(C)C1=O | 0 |
| C=CC1(CO)CC1=O | 147 ± 1 |
| C[C@@H]1OC[C@@]12CC2=O | 187 ± 1 |

| isomer | energy |
|---|---|
| CC[C@@H](C#N)[C@@H](C)Br | 0 |
| [C-]#[N+][C@H](CC)[C@@H](C)Br | 89 ± 2 |
| CC[C@@]1([C@@H](C)Br)C=N1 | 171 ± 2 |
| CCC1(CCBr)C=N1 | 178 ± 2 |

| isomer | energy |
|---|---|
| C=C(C)C(O)(S)N1NCC1=S | 0 |
| C/C(CSC1=NNC1)=C(/O)S | 19 ± 3 |
| C=C(C)C(O)(S)/N=[NH+]/C=C/[S-] | 26 ± 3 |

| isomer | energy |
|---|---|
| NC1=CNC(=O)C1 | 0 |
| C=C(N)CN=C=O | 40 ± 2 |
| Nc1c[nH]c(O)c1 | 40 ± 2 |
| NC1=CN=C(O)C1 | 45 ± 2 |
| N=C/C(N)=C\C=O | 78 ± 2 |

| isomer | energy |
|---|---|
| CC(O)(Cl)C1=CCN=CC1 | 0 |
| C[C@@](O)(Cl)[C@H]1C=CN2C[C@H]12 | 79 ± 3 |
| C[C@@]1(Cl)O[C@H]2CC1=CCN2 | 134 ± 3 |